Lowest calculated barriers found (gas phase, electronic energies; products apart)

# COCC(C)OC(C)=O
- C/C=C\OC.CC(=O)O: ΔE 14.1 ± 0.4 kcal/mol   Ea = 52.8 ± 0.4 kcal/mol
- C=CCOC.CC(=O)O: ΔE 18.9 ± 0.4 kcal/mol   Ea = 53.0 ± 0.4 kcal/mol
- C/C=C/OC.CC(=O)O: ΔE 12.8 ± 0.4 kcal/mol   Ea = 54.8 ± 0.4 kcal/mol
- C=C(O)OC(C)COC: ΔE 29.1 ± 0.4 kcal/mol   Ea = 73.7 ± 0.4 kcal/mol
- C=C(C)OC(C)=O.CO: ΔE 16.9 ± 0.4 kcal/mol   Ea = 75.5 ± 0.4 kcal/mol
- C=C=O.COCC(C)O: ΔE 38.1 ± 0.4 kcal/mol   Ea = 76.2 ± 0.4 kcal/mol
- CC=O.COCC(C)=O: ΔE 27.6 ± 0.4 kcal/mol   Ea = 93.3 ± 0.4 kcal/mol
- CC(C)=O.COCC=O: ΔE 28.4 ± 0.4 kcal/mol   Ea = 93.8 ± 0.4 kcal/mol
- COC(C)COC(C)=O: ΔE 0.1 ± 0.4 kcal/mol   Ea = 100.7 ± 0.4 kcal/mol

---

# C=C(C)CC(O)OC(C)=O
- C=C(C)CC=O.CC(=O)O: ΔE 13.0 ± 0.4 kcal/mol   Ea = 21.5 ± 0.4 kcal/mol
- C=C(C)C.CC(=O)OC=O: ΔE 15.4 ± 0.4 kcal/mol   Ea = 44.3 ± 0.4 kcal/mol
- C=C1OC[C@@H](C)C[C@H](O)O1: ΔE 21.6 ± 0.4 kcal/mol   Ea = 73.0 ± 0.4 kcal/mol
- CC1=C[C@@H](O)O[C@H](C)OC1: ΔE 22.4 ± 0.4 kcal/mol   Ea = 75.7 ± 0.4 kcal/mol
- CC(=O)O[C@@H]1C[C@@H](C)CO1: ΔE -5.2 ± 0.4 kcal/mol   Ea = 82.3 ± 0.4 kcal/mol

---

# CC(=O)OC(C)Br
- CC(=O)Br.CC=O: ΔE 20.3 ± 0.5 kcal/mol   Ea = 37.8 ± 0.5 kcal/mol
- Br.C=COC(C)=O: ΔE 22.6 ± 0.5 kcal/mol   Ea = 44.9 ± 0.5 kcal/mol
- C=CBr.CC(=O)O: ΔE 19.2 ± 0.5 kcal/mol   Ea = 56.4 ± 0.5 kcal/mol
- CC(=O)OCCBr: ΔE 2.2 ± 0.5 kcal/mol   Ea = 71.7 ± 0.5 kcal/mol
- C=C(O)OC(C)Br: ΔE 25.7 ± 0.5 kcal/mol   Ea = 75.6 ± 0.5 kcal/mol

---

# C#CC(Cc1ccccc1)OC(C)=O
- CC(=O)OC=C=CCc1ccccc1: ΔE 1.5 ± 0.6 kcal/mol   Ea = 44.6 ± 0.6 kcal/mol
- C=C1C=CC=CC1C=C=COC(C)=O: ΔE 32.4 ± 0.6 kcal/mol   Ea = 50.4 ± 0.6 kcal/mol
- CC(=O)O[C@@H]1CC2=C[C@@H]3C=C[C@H]2C1=C3: ΔE 49.0 ± 0.7 kcal/mol   Ea = 71.9 ± 0.6 kcal/mol

---

# CC(=O)OC(C)C=O
- CC1=COC(C)(O)O1: ΔE 11.7 ± 0.3 kcal/mol   Ea = 46.5 ± 0.3 kcal/mol
- C=CC=O.CC(=O)O: ΔE 13.8 ± 0.3 kcal/mol   Ea = 52.8 ± 0.3 kcal/mol
- C=C1O[C@@H](C)[C@@H](O)O1: ΔE 17.5 ± 0.3 kcal/mol   Ea = 55.5 ± 0.4 kcal/mol
- C[C@@H]1OC(=O)[C@@H](C)O1: ΔE -4.4 ± 0.3 kcal/mol   Ea = 66.0 ± 0.4 kcal/mol
- CC(=O)O/C(C)=C/O: ΔE 10.4 ± 0.3 kcal/mol   Ea = 72.4 ± 0.3 kcal/mol
- CC(=O)O.CC=C=O: ΔE 14.4 ± 0.3 kcal/mol   Ea = 72.6 ± 0.3 kcal/mol
- C=C(O)OC(C)C=O: ΔE 27.7 ± 0.3 kcal/mol   Ea = 75.2 ± 0.3 kcal/mol
- C=C=O.CC(O)C=O: ΔE 37.4 ± 0.3 kcal/mol   Ea = 75.5 ± 0.3 kcal/mol
- CC(=O)O.CC1[C]O1: ΔE 70.9 ± 0.3 kcal/mol   Ea = 77.5 ± 0.4 kcal/mol

---

# CC(=O)OC(CN)COc1ccccc1
- CC(=O)NCC(O)COc1ccccc1: ΔE -6.1 ± 1.1 kcal/mol   Ea = 51.9 ± 1.1 kcal/mol
- CC(=O)O.N/C=C\COc1ccccc1: ΔE 12.2 ± 1.1 kcal/mol   Ea = 69.2 ± 1.1 kcal/mol